Computed activation energies (gas phase, electronic energies; relative to separate molecules; closed-shell steps only)

reaction, barrier (kJ/mol)
C1=CCC=C1.c1ccc(OC2CO2)cc1>>C1=C[C@H]2[C@@H]3C=C[C@@H](C3)[C@@]2(O[C@H]2CO2)C=C1,146 ± 3
C1=CCC=C1.c1ccc(OC2CO2)cc1>>C1=CC([C@H]2C=CC=C[C@@H]2O[C@@H]2CO2)C=C1,224 ± 3
C1=CCC=C1.c1ccc(OC2CO2)cc1>>C1=C[C@H]([C@@H]2O[C@H]2Oc2ccccc2)CC1,235 ± 3
C1=CCC=C1.c1ccc(OC2CO2)cc1>>C1=CC([C@H]2C=CCC=C2O[C@H]2CO2)=CC1,287 ± 3
FC1CO1.Oc1ccccc1>>O=C1C=CC=C[C@H]1C[C@H](O)F,174 ± 3
FC1CO1.Oc1ccccc1>>OCC(F)Oc1ccccc1,194 ± 3
FC1CO1.Oc1ccccc1>>OC1([C@H]2O[C@@H]2F)C=CCC=C1,285 ± 3
FC1CO1.Oc1ccccc1>>OC1=C[C@H]([C@H]2O[C@H]2F)C=CC1,297 ± 3
FC1CO1.Oc1ccccc1>>OC1=C[C@H]([C@@]2(F)CO2)C=CC1,302 ± 3
FC1CO1.Oc1ccccc1>>OC1=C[C@H]([C@@H]2O[C@@H]2F)C=CC1,303 ± 3
FC1CO1.Oc1ccccc1>>OC1=CCC=C[C@H]1[C@@H]1O[C@H]1F,308 ± 3
FC1CO1.Oc1ccccc1>>OC1=C[C@H]([C@H]2O[C@@H]2F)C=CC1,309 ± 3
FC1CO1.Oc1ccccc1>>O[C@@H]1C=C[C@@H]([C@H]2O[C@@H]2F)C=C1,312 ± 3
FC1CO1.Oc1ccccc1>>OC1=CCC=C[C@H]1[C@]1(F)CO1,315 ± 3
FC1CO1.Oc1ccccc1>>OC1=CCC=C[C@H]1[C@@H]1O[C@@H]1F,317 ± 3
FC1CO1.Oc1ccccc1>>O[C@@H]1C=C[C@@H]([C@]2(F)CO2)C=C1,318 ± 3
CC[C@]1(C)[C@@H]2O[C@@]21N>>CC/C(C)=C(\N)C=O,44 ± 3
CC[C@]1(C)[C@@H]2O[C@@]21N>>CC/C(C)=C/C(N)=O,75 ± 2
C=[N+](C)[O-].ClC1CO1>>CN(CCl)OCC=O,161 ± 3
CB(C)C1=[S+][BH2-]1.N=CC1(S)CC1>>CB(C)C1=[S+][BH-]1CC(C)(S)C=N,170 ± 4
CCN(N)CC(C)N>>CC/N=C/C(C)N.N,310 ± 2
CCN(N)CC(C)N>>C/C=C/N(N)CC.N,312 ± 2
CCN(N)CC(C)N>>C=CCN(N)CC.N,317 ± 2
CCN(N)CC(C)N>>C/C=N/CC(C)N.N,324 ± 2
FC(=S)[C@@]12C[C@@H]1C2>>C=CC(=C)C(F)=S,162 ± 2
FC(=S)[C@@]12C[C@@H]1C2>>FC1=C2CC2CS1,186 ± 2
FC(=S)[C@@]12C[C@@H]1C2>>C=CCC1=C(F)S1,200 ± 2
FC(=S)[C@@]12C[C@@H]1C2>>F/C(S)=C1/C=CC1,242 ± 9
FC(=S)[C@@]12C[C@@H]1C2>>FCC1CC1=C=S,255 ± 2
CC[C@](C)(N=S)[C@@H](O)N=O>>CC/C(C)=N/S.O=CN=O,125 ± 9
CC[C@](C)(N=S)[C@@H](O)N=O>>CCC(C)(N=S)/C(O)=N\O,275 ± 9